Easiest reactions found, calculated (electronic energies, gas phase; reactants and products apart; closed-shell steps only; machine-learned potential)

reaction, reaction energy, barrier (eV)
CN(C)c1ccco1.CO>>COC1(N(C)C)C=CCO1,-0.15 ± 0.03,1.87 ± 0.03
CN(C)c1ccco1.CO>>COC1CC=C(N(C)C)O1,-0.42 ± 0.03,2.48 ± 0.03
CN(C)c1ccco1.CO>>CO[C@@H]1C=CO[C@H]1N(C)C,-0.01 ± 0.03,2.72 ± 0.03
C#CCC=O.O=CO>>C#CCC(O)OC=O,-0.62 ± 0.01,0.40 ± 0.01
C#CCC=O.O=CO>>C#C/C=C\O.O=CO,+0.02 ± 0.01,0.74 ± 0.01
C#CCC=O.O=CO>>C#C/C=C\OC(O)O,+0.18 ± 0.01,1.51 ± 0.02
C#CCC=O.O=CO>>O=CC/C=C/OC=O,-1.17 ± 0.01,1.56 ± 0.01
CC(O)(/C=N\N)ON>>C/C(O)=C/N=N.NO,+0.78 ± 0.02,1.79 ± 0.02
CC(O)(/C=N\N)ON>>CC(=O)/C=N\N.NO,+0.35 ± 0.02,1.88 ± 0.02
CC(O)(/C=N\N)ON>>C/C(O)=C/NN.N=O,+1.67 ± 0.03,2.28 ± 0.03
CC(O)(/C=N\N)ON>>C=C(O)/C=N\N.NO,+0.99 ± 0.02,2.45 ± 0.02
C#[N+][O-].O=Cc1ccc(C(F)(F)F)cc1>>FC(F)(F)c1ccc(C2OC=NO2)cc1,-1.39 ± 0.05,0.63 ± 0.05
C#[N+][O-].O=Cc1ccc(C(F)(F)F)cc1>>O=CC1=C[C@@H]2C=NO[C@]2(C(F)(F)F)C=C1,-0.57 ± 0.05,0.96 ± 0.05
C#[N+][O-].O=Cc1ccc(C(F)(F)F)cc1>>O=C[C@@]12C=CC(C(F)(F)F)=C[C@@H]1ON=C2,-0.30 ± 0.05,0.99 ± 0.05
CCOC#CC1=CCSC1>>C=C.O=C=CC1=CCSC1,-0.43 ± 0.03,1.41 ± 0.03
O=N[C@@H]1S[C@H]1[SiH3]>>O=[N+]=CC([SiH3])[S-],+1.03 ± 0.09,1.19 ± 0.09
O=N[C@@H]1S[C@H]1[SiH3]>>O=N/C(S)=C/[SiH3],+0.15 ± 0.02,2.55 ± 0.09
COC(=O)c1ccco1.Cl>>COC(O)(Cl)c1ccco1,+0.40 ± 0.03,0.92 ± 0.03
COC(=O)c1ccco1.Cl>>CO/C(O)=C1\OC=CC1Cl,+1.21 ± 0.03,1.24 ± 0.03
COC(=O)c1ccco1.Cl>>CO.O=C(Cl)c1ccco1,+0.57 ± 0.03,1.50 ± 0.03
COC(=O)c1ccco1.Cl>>COC(=O)[C@@H]1OC=C[C@H]1Cl,+0.13 ± 0.03,1.68 ± 0.03
COC(=O)c1ccco1.Cl>>COC(=O)C1=CC(Cl)CO1,+0.08 ± 0.03,1.71 ± 0.03
COC(=O)c1ccco1.Cl>>COC(=O)C1=CCC(Cl)O1,-0.01 ± 0.03,1.72 ± 0.03
COC(=O)c1ccco1.Cl>>COC(=O)C1(Cl)CC=CO1,+0.15 ± 0.03,1.81 ± 0.03
C/C=N/C(C)(O)C=O>>C/C(O)=C/O.CC#N,+0.46 ± 0.02,2.11 ± 0.02
C/C=N/C(C)(O)C=O>>C=CN1[C@@H](O)[C@@]1(C)O,+1.16 ± 0.02,2.39 ± 0.02
C/C=N/C(C)(O)C=O>>C=C(C=O)/N=C/C.O,+0.75 ± 0.02,2.86 ± 0.02
C/C=N/C(C)(O)C=O>>C=CNC(C)(O)C=O,+0.29 ± 0.02,3.07 ± 0.02
CC(=O)Oc1ccco1.O=[O+][O-]>>CC(=O)OC1=C[C@@H]2OOO[C@@H]2O1,-2.17 ± 0.03,0.11 ± 0.03
C=CC(=C)OC.O=CCl>>C=CC(Cl)(CC=O)OC,-0.60 ± 0.03,0.92 ± 0.03
C=CC(=C)OC.O=CCl>>COC1=CCC(Cl)OC1,-0.93 ± 0.03,1.29 ± 0.03
C=CC(=C)OC.O=CCl>>C=C=C(CC(O)Cl)OC,+0.17 ± 0.03,1.66 ± 0.03
C=CC(=C)OC.O=CCl>>C=C=C(COCCl)OC,+0.76 ± 0.03,2.73 ± 0.03
C#N.CC(=O)CC=O>>CC(=O)/C=C/OC=N,-0.26 ± 0.02,1.46 ± 0.02
C#N.CC(=O)CC=O>>C/C(=C/C=O)OC=N,-0.08 ± 0.02,1.51 ± 0.02
C#N.CC(=O)CC=O>>[C-]#[N+]C(O)CC(C)=O,-0.02 ± 0.02,2.00 ± 0.02
C#CC(O)(O)S.CCC1C=NC1>>C#C[C@@](O)(S)O[C@H]1NC[C@@H]1CC,-0.72 ± 0.04,0.99 ± 0.04
C#CC(O)(O)S.CCC1C=NC1>>CCC1=CN(/C=C/C(O)(O)S)C1,-1.57 ± 0.04,1.60 ± 0.04
C#CC(O)(O)S.CCC1C=NC1>>C#CC(O)(O)SN1CC(CC)C1,-0.68 ± 0.04,3.20 ± 0.04